Addition: 10 computed examples (gas phase, electronic energies; relative to separate molecules; closed-shell steps only; machine-learned potential)

barrier, reaction energy in kcal/mol
CNSC(=O)O.NC#CNCS | CNSC([O-])(O)C(=C=[NH2+])NCS | 28.2 ± 0.8 | 19.1 ± 0.8
CC1=P2(C#N)NC12.S=NC1C=C1S | CC1=P2(/C=N/C3C(S)=C3N=S)NC12 | 41.1 ± 2.2 | -1.7 ± 2.2
C=C1[C@@H]2[C@@H](C)[C@H]12.c1cnoc1 | C[C@@H]1C2=C(CN3CC=CO3)[C@H]21 | 65.8 ± 0.8 | 34.8 ± 0.8
CSCC(=O)N=[N+]=[N-].[CH2-][S+](C)C | CSC/C([O-])=N/N=N\C[S+](C)C | 5.8 ± 0.9 | -22.1 ± 0.8
C#CCPOC.NC1=CCSN1 | COPC/C=C/C1CSN=C1N | 28.6 ± 0.8 | -53.1 ± 0.8
C/C(S)=C/CBr.ClC=C=C1CN1 | C[C@@](S)(/C=C/Br)[C@@]1(/C=C/Cl)CN1 | 34.2 ± 0.8 | -42.8 ± 0.8
C=CCCOC.NO/C(F)=N\O | COCCC(C)O/N=C(/F)ON | 47.9 ± 0.8 | -21.8 ± 0.8
CNC1C=CC1.NC1(S)C=N1 | CN[C@H]1C[C@@H](S[C@@]2(N)C=N2)C1 | 47.4 ± 0.8 | -29.1 ± 0.8
CC#CC1[BH2-][SH+]1.Cc1nc(P)co1 | CC(=C=C1[BH2-][SH+]1)C1(P)COC(C)=N1 | 42.4 ± 0.9 | -7.4 ± 0.9
CNSC(=O)O.NC#CNCS | CNSC(O)(O)C(=C=N)NCS | 33.7 ± 0.8 | -7.1 ± 0.8